Calculated reactions, lowest barriers found (gas phase, electronic energies; products apart; closed-shell steps only; from a machine-learned potential, ±0.5 kcal/mol)

From CC(C)COCN

| product | barrier (kcal/mol) | reaction energy (kcal/mol) |
|---|---|---|
| C=N.CC(C)CO | 60.2 | 19.6 |
| CC(C)C=O.CN | 69.2 | 10.2 |
| C=O.CC(C)CN | 76.5 | 16.8 |
| CCC(C)OCN | 103.0 | -1.0 |

* * *

From CP/C=C(O)\C(N)=N/O

| product | barrier (kcal/mol) | reaction energy (kcal/mol) |
|---|---|---|
| CP/C=C(/O)C(=N)NO | 47.5 | 6.6 |
| CP1CC1(O)/C(N)=N\O | 49.6 | 1.4 |
| CPC=C=O.N#CN.O | 50.3 | -10.0 |
| CPC=C=C(N)N=O.O | 63.8 | 43.5 |

* * *

From COC(=O)COCc1ccccc1

| product | barrier (kcal/mol) | reaction energy (kcal/mol) |
|---|---|---|
| CO.O=C=COCc1ccccc1 | 79.4 | 51.7 |